Computed activation energies (electronic energies, gas phase; relative to separate molecules; closed-shell steps only)

O=C1N=C[CH:3]=[N:4]1.O[CH:2]1BC1=[CH2:1]>>O=C1N=C[CH:3]([CH2:1]C2=[C:2](O)B2)[NH:4]1
broken C2-H5; formed C1-C3, H5-N4
activation energy 7.7 ± 0.8 kcal/mol

C=C1BC1[OH:1].O=C1N=C[CH:2]=[N:3]1>>C=C1B[C@H]1[O:1][C@@H:2]1C=NC(=O)[NH:3]1
broken O1-H4; formed O1-C2, H4-N3
activation energy 28.8 ± 0.8 kcal/mol

C1=N[C:3](=[O:2])N=C1.C=C1BC1[OH:1]>>C=C1BC1[O:1][C:3]1([OH:2])N=CC=N1
broken O1-H4; formed O1-C3, H4-O2
activation energy 32.0 ± 0.8 kcal/mol

* * *

CNC([O:3][C:2](C)=[CH2:1])=[C:4]=O>>CNC(=[O:3])[CH:4]=O.C[C:2]#[CH:1]
broken C1-H5, C2-O3; formed C4-H5
activation energy 50.5 ± 0.7 kcal/mol

C[C:2](OC(=[C:3]=O)[NH:4]C)=[CH2:1]>>C[C:2]1([CH3:1])O/C(=[N:4]/C)[C:3]1=O
broken N4-H5; formed C1-H5, C2-C3
activation energy 50.7 ± 0.6 kcal/mol

C[C:2](OC(=[C:3]=O)[NH:4]C)=[CH2:1]>>C[CH:2]1O/C(=[N:4]\C)[C:3](=O)[CH2:1]1
broken N4-H5; formed C1-C3, C2-H5
activation energy 68.6 ± 0.6 kcal/mol

* * *

COC1=N[O:1][CH2:2][CH2:3][CH2:4]1>>COC(N=[O:1])=[CH2:4].[CH2:2]=[CH2:3]
broken O1-C2, C3-C4
activation energy 69.2 ± 0.6 kcal/mol

COC1=N[O:1][CH2:2][CH2:3]C1>>CO/C(C[CH:3]=[CH2:2])=N/[OH:1]
broken O1-C2, C3-H4; formed O1-H4
activation energy 81.0 ± 0.6 kcal/mol

CO[C:1]1=N[O:2][CH2:3][CH2:4]C1>>CO[CH:1](C[CH:4]=[CH2:3])N=[O:2]
broken O2-C3, C4-H5; formed C1-H5
activation energy 86.9 ± 0.6 kcal/mol

* * *

O=C[C@@:1]1(S)N[C@@:2]1(P)Br>>[O-]/C=[C:1](S)/[NH+]=[C:2](\P)Br
broken C1-C2
activation energy 21.1 ± 0.6 kcal/mol

O=C[C@@:1]1(S)[NH:2][C@@:3]1(P)[Br:4]>>O=C[C:1](S)([C:3](P)=[NH:2])[Br:4]
broken C1-N2, C3-Br4; formed C1-Br4
activation energy 32.5 ± 0.6 kcal/mol

O=C[C@@]1(S)[NH:1][C@@:2]1(P)[Br:3]>>O=CC1(S)[N:1]=[C:2]1P.[BrH:3]
broken N1-H4, C2-Br3; formed Br3-H4
activation energy 40.5 ± 0.6 kcal/mol

* * *

CO[B:1]1[CH2:2][NH:3][NH:4]1>>CO[B-:1]([NH+:3]=[CH2:2])=[NH:4]
broken B1-C2, N3-N4; formed B1-N3
activation energy 35.0 ± 0.5 kcal/mol

COB1N[NH:2][CH2:1]1>>CO[B-]([NH+]=[NH:2])=[CH2:1]
broken C1-N2
activation energy 42.4 ± 0.5 kcal/mol

N1N[CH2:3][B:2]1O[CH3:1]>>N(N[CH3:3])[B:2]1O[CH2:1]1
broken C1-H4, B2-C3; formed C1-B2, C3-H4
activation energy 77.4 ± 0.4 kcal/mol

CO[B:1]1C[NH:2][NH:3]1>>CO[BH:1]C[N:2]=[NH:3]
broken B1-N3, N2-H4; formed B1-H4
activation energy 86.7 ± 0.4 kcal/mol

COB1[CH2:1]N[NH:2]1>>CO[B-]1=[CH:1]N[NH2+:2]1
broken C1-H3; formed N2-H3
activation energy 87.8 ± 0.5 kcal/mol

* * *

C[C@@H:2]([BH2:1])[C@@H:3]1[C@@H:4](O)C=N[C@H:5]1[F:6]>>C\[CH:2]=[CH:3]/[CH:5]=N\C=[CH:4]\O.[BH2:1][F:6]
broken B1-C2, C3-C4, C5-F6; formed B1-F6
activation energy 34.1 ± 0.7 kcal/mol

B[C@H](C)[C@@H]1[C@@H]([OH:1])[CH:2]=[N:3][C@H]1F>>B[C@H](C)[C@@H]1[C@H]2[O:1][C@H:2]2[NH:3][C@H]1F
broken O1-H4; formed O1-C2, N3-H4
activation energy 72.0 ± 0.7 kcal/mol

B[C@H](C)[C@H:1]1[C@H](F)N=C[C@@H:2]1[OH:3]>>B[C@H](C)[CH2:1][C@H](F)/N=C\[CH:2]=[O:3]
broken C1-C2, O3-H4; formed C1-H4
activation energy 92.8 ± 0.7 kcal/mol

B[C@H](C)[C@H]1[C@H](F)N=[CH:3][C@@H:1]1[OH:2]>>B[C@H](C)[C@@H]([C@H](F)N=[CH2:3])[CH:1]=[O:2]
broken C1-C3, O2-H4; formed C3-H4
activation energy 96.5 ± 0.7 kcal/mol

* * *

CP[CH2:1][C@@H:2]([C@H](C)N)[Cl:3]>>CP/[CH:1]=[CH:2]\C(C)N.[ClH:3]
broken C1-H4, C2-Cl3; formed Cl3-H4
activation energy 52.3 ± 0.6 kcal/mol

CP[CH2:1][C@@H:2]([C@H](C)N)[Cl:3]>>CP/[CH:1]=[CH:2]/C(C)N.[ClH:3]
broken C1-H4, C2-Cl3; formed Cl3-H4
activation energy 52.4 ± 0.6 kcal/mol

CPC[C@H:1](Cl)[C@H](C)[NH2:2]>>CPC[C-:1](Cl)C(C)[NH3+:2]
broken C1-H3; formed N2-H3
activation energy 66.7 ± 0.6 kcal/mol

C[C@@H]([C@@H](Cl)[CH2:2][PH:1]C)[NH2:3]>>C[C@@H]([C@@H](Cl)[CH3:2])[NH:3][PH:1]C
broken P1-C2, N3-H4; formed P1-N3, C2-H4
activation energy 70.7 ± 0.6 kcal/mol

CPC[C@H](Cl)[C@H:1]([CH3:2])[NH2:3]>>CPCC(Cl)[CH:1]=[CH2:2].[NH3:3]
broken C1-N3, C2-H4; formed N3-H4
activation energy 71.8 ± 0.6 kcal/mol

CPC[C@H](Cl)[C@H:1]([CH3:2])[NH2:3]>>CPCC(Cl)[CH:1]=[NH:3].[CH4:2]
broken C1-C2, N3-H4; formed C2-H4
activation energy 87.4 ± 2.1 kcal/mol

* * *

ClC1(/C=[N:2]/C[SH:1])CC1>>ClC1(/C=[NH+:2]/C[S-:1])CC1
broken S1-H3; formed N2-H3
activation energy 35.4 ± 0.6 kcal/mol

SC/[N:1]=C/[C:2]1(Cl)C[CH2:3]1>>SC[N:1]1C=[C:2](Cl)C[CH2:3]1
broken C2-C3; formed N1-C3
activation energy 52.6 ± 2.1 kcal/mol

SC/N=[CH:1]/[C:2]1(Cl)C[CH2:3]1>>SCN=[C:1]=[C:2](Cl)C[CH3:3]
broken C1-H4, C2-C3; formed C3-H4
activation energy 61.0 ± 2.1 kcal/mol

S[CH2:1]/N=C/[C:2]1([Cl:3])CC1>>S/[CH:1]=N\C=[C:2]1CC1.[ClH:3]
broken C1-H4, C2-Cl3; formed Cl3-H4
activation energy 73.9 ± 0.6 kcal/mol

SC/N=[CH:1]/[C:2]1([Cl:3])CC1>>SCN=[C:1]=[C:2]1CC1.[ClH:3]
broken C1-H4, C2-Cl3; formed Cl3-H4
activation energy 84.0 ± 0.6 kcal/mol